Computed barriers and reaction energies (electronic energies, gas phase; relative to separate molecules; products apart, ions in contact; closed-shell steps only; machine-learned potential)

CO[CH:3]([S:2]/C(C)=[CH:1]\C)[OH:4] → CC([CH2:1]C)=[S:2].CO[CH:3]=[O:4] (fragmentation): broken S2–C3, O4–H5; formed C1–H5; barrier 25.2 ± 0.6 kcal/mol   ΔE -6.0 ± 0.6 kcal/mol

C/C=C(/C)S[CH:1]([OH:2])[O:3]C → C/C=C(/C)S[CH:1]=[O:2].C[OH:3] (loss of methanol): broken C1–O3, O2–H4; formed O3–H4; barrier 46.5 ± 0.6 kcal/mol   ΔE 5.3 ± 0.6 kcal/mol

* * *

CC/C([SH:1])=[C:2]1\C(=[S:4])N=[CH:3]1 → CCC(=[S:1])[C:2]1=C(N=[CH2:3])[S:4]1 (rearrangement): broken S1–H5, C2–C3; formed C2–S4, C3–H5; barrier 72.5 ± 0.6 kcal/mol   ΔE 19.5 ± 0.6 kcal/mol

* * *

CN/[CH:1]=C(\N=[NH:2])ON → CN[CH:1]1C(ON)=N[NH:2]1 (ring closure (ring of 4)): formed C1–N2; barrier 40.9 ± 0.6 kcal/mol   ΔE 4.8 ± 0.6 kcal/mol

NO/C(=C/[NH:2][CH3:1])N=[NH:3] → NO/C(C=[NH:2])=N/[NH:3][CH3:1] ([1,5] shift of a group): broken C1–N2; formed C1–N3; barrier 64.1 ± 0.7 kcal/mol   ΔE -9.7 ± 0.6 kcal/mol

* * *

C[C@@H:2](C#[CH:1])[O:3][C@H:4](C)C#CO → C[C:4](C#CO)=[O:3].C[CH:2]=C=[CH2:1] (fragmentation): broken C2–O3, C4–H5; formed C1–H5; barrier 43.0 ± 0.4 kcal/mol   ΔE -3.6 ± 0.4 kcal/mol

C#C[C@H](C)[O:1][C@H:2](C)C#C[OH:3] → C#CC(C)[OH:1].C[CH:2]=C=C=[O:3] (fragmentation): broken O1–C2, O3–H4; formed O1–H4; barrier 46.3 ± 0.4 kcal/mol   ΔE -3.3 ± 0.4 kcal/mol

* * *

C=CCN1C[C:1]([OH:2])([NH:3]C)C=N1 → C=CCN1C[C:1](=[O:2])C=N1.C[NH2:3] (loss of methylamine): broken C1–N3, O2–H4; formed N3–H4; barrier 37.9 ± 0.8 kcal/mol   ΔE 9.5 ± 0.8 kcal/mol

C=CCN1C[C:1]([OH:2])([NH:3]C)C=N1 → C=CCN1C/[C:1](=[N:3]/C)C=N1.[OH2:2] (loss of water): broken C1–O2, N3–H4; formed O2–H4; barrier 47.8 ± 0.8 kcal/mol   ΔE 8.2 ± 0.8 kcal/mol

CNC1(O)C[N:3]([CH2:2]C=[CH2:1])N=[CH:4]1 → CN[C@]1(O)C[N:3]=N[C@H:4]1[CH2:1]C=[CH2:2] ([3,3] sigmatropic shift): broken C2–N3; formed C1–C4; barrier 50.0 ± 0.8 kcal/mol   ΔE -1.5 ± 0.8 kcal/mol

CNC1([OH:3])C=NN(C[CH:2]=[CH2:1])C1 → CNC12C=NN(C1)C[CH2:2][CH2:1][O:3]2 (rearrangement): broken O3–H4; formed C1–O3, C2–H4; barrier 75.3 ± 0.8 kcal/mol   ΔE -3.2 ± 0.8 kcal/mol

C=CCN1CC(O)(NC)[CH:1]=[N:2]1 → C=CCN1CC(O)(NC)[C:1][NH:2]1 ([1,2] hydrogen shift): broken C1–H3; formed N2–H3; barrier 79.3 ± 0.8 kcal/mol   ΔE 37.6 ± 0.8 kcal/mol

C=C[CH2:1][N:2]1N=CC(O)(NC)[CH2:3]1 → C=C/[CH:1]=[N:2]/N=C\C(O)(NC)[CH3:3] (rearrangement): broken C1–H4, N2–C3; formed C3–H4; barrier 88.2 ± 2.1 kcal/mol   ΔE 5.3 ± 0.8 kcal/mol

* * *

O=[C:1]([OH:2])[C:3]1=NSCC1 → C1C[CH:3]=NS1.O=[C:1]=[O:2] (loss of carbon dioxide): broken C1–C3, O2–H4; formed C3–H4; barrier 74.0 ± 0.6 kcal/mol   ΔE -2.4 ± 0.6 kcal/mol

O=C(O)C1=N[S:1][CH2:2][CH2:3]1 → O=C(O)/C(N=[S:1])=[CH:3]/[CH3:2] (rearrangement): broken S1–C2, C3–H4; formed C2–H4; barrier 82.5 ± 0.6 kcal/mol   ΔE 38.8 ± 2.1 kcal/mol

O=C(O)[C:1]1=N[S:2][CH2:3][CH2:4]1 → O=C(O)[CH:1](N=[S:2])[CH:4]=[CH2:3] (rearrangement): broken S2–C3, C4–H5; formed C1–H5; barrier 91.8 ± 2.1 kcal/mol   ΔE 46.4 ± 2.1 kcal/mol

* * *

C[C:2]([SiH2]C(N)CC[NH2:3])=[CH2:1] → C[C@H:2]1[SiH2][C@H](N)CC[NH:3][CH2:1]1 (rearrangement): broken N3–H4; formed C1–N3, C2–H4; barrier 53.2 ± 0.6 kcal/mol   ΔE -10.4 ± 0.6 kcal/mol

C=C(C)[SiH2:1][CH:2](CCN)[NH2:3] → C=C(C)[SiH:1]([CH2:2]CCN)[NH2:3] (rearrangement): broken Si1–H4, C2–N3; formed Si1–N3, C2–H4; barrier 68.1 ± 0.6 kcal/mol   ΔE -34.5 ± 0.6 kcal/mol

C=C(C)[SiH2][CH:1]([NH2:2])[CH2:3]CN → C=C(C)[SiH2]/[CH:1]=[CH:3]/CN.[NH3:2] (loss of ammonia): broken C1–N2, C3–H4; formed N2–H4; barrier 69.7 ± 0.6 kcal/mol   ΔE 10.1 ± 0.6 kcal/mol

C[C:2]([SiH2]C(CCN)[NH2:3])=[CH2:1] → C[C:2]1([CH3:1])[SiH2]C(CCN)[NH:3]1 (rearrangement): broken N3–H4; formed C1–H4, C2–N3; barrier 74.0 ± 0.6 kcal/mol   ΔE 6.7 ± 0.6 kcal/mol

C[C:2]([SiH2]C(N)C[CH2:3]N)=[CH2:1] → C[C@@H:2]1[SiH2][C@H](N)C[C@H:3](N)[CH2:1]1 (rearrangement): broken C3–H4; formed C1–C3, C2–H4; barrier 93.6 ± 0.7 kcal/mol   ΔE -19.9 ± 0.6 kcal/mol

C=C(C)[SiH2]C(N)[CH2:1][CH2:2][NH2:3] → C=C(C)[SiH2][C@H](N)[C@@H:1]([CH3:2])[NH2:3] (rearrangement): broken C1–H4, C2–N3; formed C1–N3, C2–H4; barrier 109.5 ± 0.6 kcal/mol   ΔE -3.5 ± 0.6 kcal/mol

* * *

C[C@@:1]1(O)C[C@@:2]1(Br)N=[O:3] → C[C:1]1(O)C[C:2](Br)=N[O:3]1 ([1,3] shift of a group): broken C1–C2; formed C1–O3; barrier 15.8 ± 0.6 kcal/mol   ΔE -42.8 ± 0.6 kcal/mol

* * *

O=C=NC(S)[SH:1].O=NC1=[C:2](F)C1 → O=C=NC(S)[S-:1].O=[N+]=C1C[CH:2]1F (hydrogen transfer between molecules): broken S1–H3; formed H3–C2; barrier 17.8 ± 2.2 kcal/mol   ΔE -1.2 ± 2.2 kcal/mol

O=N[C:3]1=[C:4](F)C1.O=[C:1]=N[CH:2](S)S → O=N[C@@H:3]1C[C@@:4]1(F)[C:1](=O)N=[C:2](S)S (addition): broken C2–H5; formed C1–C4, H5–C3; barrier 23.3 ± 0.8 kcal/mol   ΔE -59.3 ± 0.8 kcal/mol

FC1=C([N:4]=[O:3])C1.O=[C:1]=N[CH:2](S)S → O=[C:1](N=[C:2](S)S)[O:3][NH:4]C1=C(F)C1 (addition): broken C2–H5; formed C1–O3, H5–N4; barrier 23.7 ± 0.8 kcal/mol   ΔE -35.5 ± 0.8 kcal/mol

* * *

C1C[C@@]2([SH:1])O[C@@H]12.ClC1CO[CH:2]=[N:3]1 → Cl[C@H]1CO[C@H:2]([S:1][C@@]23CC[C@@H]2O3)[NH:3]1 (addition): broken S1–H4; formed S1–C2, H4–N3; barrier 14.9 ± 0.8 kcal/mol   ΔE -11.5 ± 0.8 kcal/mol

C1C[C@:2]2([SH:1])[C@H]1[O:3]2.ClC1CO[CH:4]=[N:5]1 → C1C[C:2](=[S:1])C1[OH:3].ClC1CO[C:4][NH:5]1 (exchange): broken S1–H6, C2–O3, C4–H7; formed O3–H7, H6–N5; barrier 17.4 ± 0.9 kcal/mol   ΔE 6.6 ± 0.9 kcal/mol

* * *

CC[C:3](C)([CH2:2]N=[CH2:1])[CH2:4]O → CC/[C:3](C)=[CH:4]\O.N([CH3:1])=[CH2:2] (fragmentation): broken C2–C3, C4–H5; formed C1–H5; barrier 57.8 ± 0.7 kcal/mol   ΔE 22.3 ± 0.6 kcal/mol

CCC(C)(C[N:2]=[CH2:1])C[OH:3] → CCC1(C)C[N:2]([CH3:1])[O:3]C1 (rearrangement): broken O3–H4; formed C1–H4, N2–O3; barrier 80.8 ± 0.7 kcal/mol   ΔE 26.5 ± 0.6 kcal/mol

C=NC[C:1](C)(CC)[CH2:2][OH:3] → C=NC[CH:1](C)CC.[CH2:2]=[O:3] (loss of formaldehyde): broken C1–C2, O3–H4; formed C1–H4; barrier 93.2 ± 0.6 kcal/mol   ΔE 21.5 ± 0.6 kcal/mol

* * *

C=C(Cl)C(=[NH:1])[O:2][CH2:3][CH3:4] → C=C(Cl)C([NH2:1])=[O:2].[CH2:3]=[CH2:4] (loss of ethylene): broken O2–C3, C4–H5; formed N1–H5; barrier 47.7 ± 0.6 kcal/mol   ΔE 6.3 ± 0.6 kcal/mol

C=C(Cl)C(=[NH:1])[O:2][CH2:3]C → C=C(Cl)C([NH:1][CH2:3]C)=[O:2] ([1,3] shift of a group): broken O2–C3; formed N1–C3; barrier 60.2 ± 0.6 kcal/mol   ΔE -16.4 ± 0.6 kcal/mol

CCOC(C(Cl)=[CH2:1])=[NH:2] → CCOC1=C(Cl)[CH2:1][NH:2]1 (ring closure (ring of 4)): formed C1–N2; barrier 61.9 ± 0.6 kcal/mol   ΔE 27.9 ± 0.6 kcal/mol

C=C(Cl)[C:1](=[NH:2])[O:3]CC → C=C(Cl)[C:1]#[N:2].CC[OH:3] (loss of ethanol): broken C1–O3, N2–H4; formed O3–H4; barrier 70.3 ± 0.6 kcal/mol   ΔE 18.2 ± 0.6 kcal/mol

CCOC([C:2](Cl)=[CH2:1])=[NH:3] → CCOC1=[N:3][C:2]1(Cl)[CH3:1] (rearrangement): broken N3–H4; formed C1–H4, C2–N3; barrier 77.0 ± 2.1 kcal/mol   ΔE 25.0 ± 0.6 kcal/mol

CCOC(=N)[C:2](=[CH2:1])[Cl:3] → CCOC(=N)[C:2]#[CH:1].[ClH:3] (loss of hydrogen chloride): broken C1–H4, C2–Cl3; formed Cl3–H4; barrier 79.0 ± 0.6 kcal/mol   ΔE 34.0 ± 0.6 kcal/mol